Calculated relative energies of isomers, kcal/mol (gas phase, no zero-point energy; best shapes found; from a machine-learned potential, ±0.6 kcal/mol)

isomer,energy
C/C(=C/C#N)C(C)CO,0.0
C/C(C#CN)=C(\C)CO,36.2
CC(=C=C=N)C(C)CO,38.5